Computed reactions and their energies (gas phase, electronic energies; from a machine-learned potential, ±0.6 kcal/mol)

CC[C@@]12C[C@H]([SiH3])[C@@H]1N2

| product | reaction energy (kcal/mol) |
|---|---|
| CCC1=[NH+][CH-]C([SiH3])C1 | 2.2 |
| CCC1=N[C@H]1[C@H](C)[SiH3] | -2.8 |